Computed reactions, easiest found (gas phase, no zero-point energy; reactants and products apart; closed-shell steps only; from a machine-learned potential)

# CCC(CC)OC(C)Cl
  C=COC(CC)CC.Cl   ΔE = 22.2 ± 0.6 kcal/mol, barrier 40.7 ± 0.6 kcal/mol  (loss of hydrogen chloride)
  CC=O.CCC(Cl)CC   ΔE = 8.4 ± 0.6 kcal/mol, barrier 60.6 ± 0.6 kcal/mol  (loss of acetaldehyde)
  C/C=C/CC.CC(O)Cl   ΔE = 16.9 ± 0.6 kcal/mol, barrier 67.7 ± 0.6 kcal/mol
  C=CCl.CCC(O)CC   ΔE = 23.8 ± 0.6 kcal/mol, barrier 77.0 ± 0.6 kcal/mol

# C=CC(C)(S)C(O)O
  C/C=C(\C)S.O=CO   ΔE = -0.3 ± 0.6 kcal/mol, barrier 44.5 ± 0.6 kcal/mol  (loss of formic acid)
  C=CC(C)(S)C=O.O   ΔE = 11.1 ± 0.6 kcal/mol, barrier 47.0 ± 0.6 kcal/mol  (loss of water)
  C[C@]1(C(O)O)C[C@@H]1S   ΔE = 5.5 ± 0.6 kcal/mol, barrier 72.8 ± 2.1 kcal/mol
  C[C@]1(S)CCO[C@@H]1O   ΔE = -9.4 ± 0.6 kcal/mol, barrier 76.7 ± 0.6 kcal/mol

# N=CC(N)(O)Cl.NS/C(N)=C/O
  NS[C@](N)(C=O)[C@@H](N)[C@](N)(O)Cl   ΔE = -22.5 ± 0.8 kcal/mol, barrier 26.6 ± 0.9 kcal/mol  (addition)
  NS/C(N)=C/O[C@H](N)[C@@](N)(O)Cl   ΔE = -14.1 ± 0.8 kcal/mol, barrier 39.5 ± 0.8 kcal/mol  (addition)

# F[C@]1(Cl)S[C@@H]1S.NOC1=CNC1
  NO[C@@]12CN[C@@H]1[C@](F)(Cl)[C@@H](S)S2   ΔE = -56.6 ± 0.8 kcal/mol, barrier 44.5 ± 2.2 kcal/mol

# NCP1C[C@H](S)C(=O)[C@H]1O
  NCP1C[C@H](S)[C@@]2(O)O[C@@H]12   ΔE = 20.9 ± 0.7 kcal/mol, barrier 61.1 ± 0.7 kcal/mol
  NCP1CC(S)=C(O)C1O   ΔE = 6.4 ± 0.7 kcal/mol, barrier 72.4 ± 0.7 kcal/mol  ([1,3] hydrogen shift)
  CP(CN)C(O)C(=O)C=S   ΔE = 17.5 ± 0.7 kcal/mol, barrier 80.9 ± 0.7 kcal/mol
  NCP1CC(S)C(O)=C1O   ΔE = 3.7 ± 0.7 kcal/mol, barrier 84.3 ± 0.7 kcal/mol  ([1,3] hydrogen shift)
  NCPCC(S)C(=O)C=O   ΔE = 17.8 ± 0.7 kcal/mol, barrier 89.0 ± 0.7 kcal/mol

# CC(O)C(=N)F.O=C(O)C1CO1
  C[C@H](O)[C@](N)(F)OC(=O)[C@H]1CO1   ΔE = -12.6 ± 0.8 kcal/mol, barrier 8.2 ± 0.8 kcal/mol  (addition)
  C[C@H](O)/C(F)=N/C(=O)[C@H]1CO1.O   ΔE = 8.6 ± 0.8 kcal/mol, barrier 52.6 ± 0.9 kcal/mol

# C/C=C(NC)\C(N)=C(/C)P
  CCC(=[NH+]/C)/C([NH-])=C(\C)P   ΔE = 35.1 ± 0.7 kcal/mol, barrier 50.6 ± 0.7 kcal/mol  ([1,4] hydrogen shift)
  C/C=C(/[N-]C)C(=[NH2+])C(C)P   ΔE = 42.0 ± 2.1 kcal/mol, barrier 51.6 ± 0.7 kcal/mol  ([1,4] hydrogen shift)

# CB1CCCO1.N#CC1=C(F)N1
  CC1(F)NC1=C=NB1CCCO1   ΔE = -53.3 ± 0.8 kcal/mol, barrier 49.2 ± 0.8 kcal/mol